Calculated barriers (electronic energies, gas phase; relative to separate molecules; closed-shell steps only)

**CN(/C=N/S)C1OC=C1N**

| product | barrier (kJ/mol) |
|---|---|
| CN(/C=C(\N)C=O)/C=N/S | 43 ± 3 |
| CN(/C=N/S)COC=C=N | 255 ± 3 |
| C#CN.CN(C=O)/C=N/S | 264 ± 3 |
| C=N/C=N/S.NC1=COC1 | 288 ± 3 |

* * *

**COC1CN(C)N1C#N**

| product | barrier (kJ/mol) |
|---|---|
| C=NCC(N=C=N)OC | 132 ± 3 |
| CO/C=C/N(C)N=C=N | 262 ± 3 |
| CN=C=NN(C)CC=O | 346 ± 3 |

* * *

**C=C1SPS1.CCP(S)CS**

| product | barrier (kJ/mol) |
|---|---|
| CCP(CS)SC1(C)SPS1 | 109 ± 3 |
| CCP(S)CSCC1SPS1 | 249 ± 4 |

* * *

**FC1C=CSC1.N#CC(=O)Cl**

| product | barrier (kJ/mol) |
|---|---|
| F[C@H]1CS[C@H]2OC(Cl)=C=N[C@@H]12 | 234 ± 3 |

* * *

**C=C/N=C\N=O**

| product | barrier (kJ/mol) |
|---|---|
| C1=NOC2CN12 | 104 ± 9 |
| O/N=C\N1C=C1 | 272 ± 9 |

* * *

**CCCCC(C)(O)C#CO**

| product | barrier (kJ/mol) |
|---|---|
| CCCCC(C)=C=C=O.O | 191 ± 2 |
| C=CCC.CC(O)=C=CO | 222 ± 2 |
| CC[C@H]1C[C@@](C)(O)C=C1O | 253 ± 9 |
| CCCCC(C)(O)C=C=O | 263 ± 2 |
| C#CO.CCCCC(C)=O | 311 ± 2 |
| CCCCC1(C)O/C1=C/O | 329 ± 2 |
| C#CO.C=C(O)CCCC | 357 ± 2 |
| C.CCCCC(=O)C#CO | 375 ± 2 |
| CCCCC1(O)C/C1=C\O | 382 ± 2 |

* * *

**C=C(CN=O)C(C)NC**

| product | barrier (kJ/mol) |
|---|---|
| C=C(CN[O-])/C(C)=[NH+]/C | 150 ± 3 |
| C=C(/C=[NH+]\[O-])C(C)NC | 193 ± 3 |
| C=C(/C=N/O)C(C)NC | 249 ± 3 |
| C#CC(C)NC.C=NO | 254 ± 3 |
| C=CC(=C)CN=O.CN | 290 ± 3 |

* * *

**CC([SiH3])(S)C(=C=O)OC#N**

| product | barrier (kJ/mol) |
|---|---|
| C[C@]1([SiH3])SC(=O)[C@H]1OC#N | 146 ± 3 |
| CC1(S)C(=C=O)O[C]N1[SiH3] | 179 ± 3 |
| C[C@]1([SiH3])S[C@@H]1OC#N.[C-]#[O+] | 189 ± 3 |
| CC1([SiH3])SC(=N)OC1=C=O | 219 ± 3 |
| CC1([SiH3])SN[C]OC1=C=O | 224 ± 3 |